Calculated reaction energies (gas phase, electronic energies; products apart; closed-shell steps only; machine-learned potential)

**CC[C@H](C)[C@@H](C)C=S**
→ C/C=C/C.C/C=C\S: ΔE = 22.1 ± 0.6 kcal/mol
→ CCC(C)/C(C)=C\S: ΔE = -1.1 ± 0.6 kcal/mol
→ CCC(C)/C(C)=C/S: ΔE = -2.3 ± 0.6 kcal/mol
→ CC1[CH-][SH+]CCC1C: ΔE = 39.6 ± 0.6 kcal/mol
→ CCC(C)CCC=S: ΔE = 0.4 ± 0.6 kcal/mol

**CCCOC(C)C=O**
→ C/C=C/O.CCC=O: ΔE = 11.9 ± 0.3 kcal/mol
→ C=CC.CC(O)C=O: ΔE = 13.1 ± 0.3 kcal/mol
→ CCCO/C(C)=C/O: ΔE = 7.3 ± 0.3 kcal/mol
→ CC=C=O.CCCO: ΔE = 16.2 ± 0.3 kcal/mol
→ C=COCCC.C=O: ΔE = 28.0 ± 0.3 kcal/mol
→ CCCOC(=O)CC: ΔE = -26.4 ± 0.3 kcal/mol

**C/C(CC[SiH3])=C(/N)CS**
→ C[C@H](CC[SiH3])[C@]1(N)CS1: ΔE = -1.7 ± 0.7 kcal/mol
→ C=C(N)C(=C)CC[SiH3].S: ΔE = 19.0 ± 0.6 kcal/mol
→ C[C@H]1CC[SiH2]N[C@@H]1CS: ΔE = -33.3 ± 0.6 kcal/mol
→ CC(CC[SiH3])C(=N)CS: ΔE = -0.8 ± 0.6 kcal/mol
→ C/C(=C/N)CC[SiH3].C=S: ΔE = 29.2 ± 0.6 kcal/mol

**C=C(/C(N)=N\C)C(C)(C)N**
→ C=N/C(N)=C(\C)C(C)(C)N: ΔE = 4.5 ± 0.7 kcal/mol